Lowest calculated barriers found (gas phase, no zero-point energy; products apart; closed-shell steps only)

Reactant: CC1(C)CCCOC1
Product: C=CCC(C)(C)CO
Reaction energy: +13.2 ± 0.3 kcal/mol
Barrier: 82.3 ± 0.3 kcal/mol

Reactant: CC1(C)CCCOC1
Product: CCCC(C)(C)C=O
Reaction energy: +0.9 ± 0.3 kcal/mol
Barrier: 90.7 ± 2.0 kcal/mol

Reactant: CC1(C)CCCOC1
Product: CC(C)(C)CCC=O
Reaction energy: +1.6 ± 0.3 kcal/mol
Barrier: 93.2 ± 2.0 kcal/mol

Reactant: CC1(C)CCCOC1
Product: C.CC1=COCCC1
Reaction energy: +16.8 ± 0.3 kcal/mol
Barrier: 96.5 ± 2.0 kcal/mol

Reactant: CC1(C)CCCOC1
Product: CCC1(C)CCCO1
Reaction energy: +0.8 ± 0.3 kcal/mol
Barrier: 102.8 ± 0.3 kcal/mol

Reactant: CC1(C)CCCOC1
Product: CC1(C)CC1CCO
Reaction energy: +18.8 ± 0.3 kcal/mol
Barrier: 107.8 ± 0.4 kcal/mol